Computed barriers for different R in [R]C1CS1 with cyanomethanide (hydrogen transfer between molecules) (gas phase, no zero-point energy; relative to the pair in contact; products in contact; lowest routes found; from a machine-learned potential)

R = 4-methoxyphenyl: COc1ccc(C2CS2)cc1.[CH2-]C#N → CC#N.COc1ccc(C2[CH-]S2)cc1

barrier, reaction energy (kcal/mol)
allyl: 19.6 ± 0.6, 13.9 ± 0.7
4-methoxyphenyl: 17.5 ± 1.0, 11.2 ± 1.0
isopropyl: 18.4 ± 0.6, 13.1 ± 0.7
silyl: 17.4 ± 0.5, 10.8 ± 0.5
dimethylamino: 18.8 ± 0.7, 11.8 ± 0.7
bromo: 14.3 ± 0.5, 4.7 ± 0.5
cyanomethyl: 16.8 ± 0.6, 9.8 ± 0.7
dimethylphosphino: 18.2 ± 0.6, 11.8 ± 0.7
fluoromethyl: 22.9 ± 0.6, 14.8 ± 0.6